Retro-[2+2] cycloaddition: 10 computed examples (gas phase, no zero-point energy; products apart; closed-shell steps only; from a machine-learned potential)

barrier, reaction energy in kcal/mol
C[C@]12COC[C@H]1OC2=O | CC1=CCOC1.O=C=O | 42.0 ± 0.4 | -10.3 ± 0.4
SC1(Cl)ONS1 | N=O.S=C(S)Cl | 42.5 ± 2.0 | 5.2 ± 0.4
C[C@H]1N[C@H](O)N1C | C/N=C\O.CC=N | 50.7 ± 0.5 | 5.4 ± 0.5
CC[C@]12C=CO[C@H]1OC2 | C=O.CCc1ccoc1 | 53.9 ± 0.4 | 1.2 ± 0.4
O[C@H]1S[C@@H]2CN12 | C1=NC1.OC=S | 54.5 ± 0.4 | 18.7 ± 0.4
C[C@H]1N[C@H](O)N1C | C/C=N/C.N=CO | 55.1 ± 0.5 | -0.1 ± 0.5
C[C@]1(N)O[C@H]2C[C@H]21 | C1=CC1.CC(N)=O | 59.1 ± 0.5 | 14.1 ± 0.5
CC(O)=C=C1CNC1=O | C=C=C=C(C)O.N=C=O | 61.5 ± 0.7 | 12.0 ± 0.7
C[SiH2]C1=CCC1 | C#C[SiH2]C.C=C | 67.4 ± 2.1 | 24.7 ± 0.4
ClC#CC#COC1=CCO1 | C#COC#CC#CCl.C=O | 85.4 ± 0.7 | 38.3 ± 0.7